Calculated barriers (gas phase, no zero-point energy; relative to separate molecules)

C=CSC(C)(S)CC
1. CC=S.CCC(C)=S; activation energy 34.6 ± 0.6 kcal/mol
2. C=CS.CCC(C)=S; activation energy 42.3 ± 0.6 kcal/mol
3. C/C=C(\C)S.CC=S; activation energy 48.1 ± 0.6 kcal/mol
4. C=C(S)CC.CC=S; activation energy 48.2 ± 0.6 kcal/mol
5. C=CSC(=C)CC.S; activation energy 56.7 ± 0.6 kcal/mol  (loss of hydrogen sulfide)
6. CCC1(C)SCCS1; activation energy 57.0 ± 0.6 kcal/mol
7. C=CSC(C)=S.CC; activation energy 77.1 ± 0.6 kcal/mol  (loss of ethane)
8. C=CSC(CC)CS; activation energy 88.3 ± 0.6 kcal/mol

---

CS.O=S(=O)(Cl)CB(O)O
1. CSS(=O)(=O)CB(O)O.Cl; activation energy 43.5 ± 0.7 kcal/mol
2. CSS(=O)(O)(Cl)CB(O)O; activation energy 47.7 ± 0.7 kcal/mol  (addition)
3. CS(=O)(=O)Cl.OB(O)CS; activation energy 68.3 ± 0.7 kcal/mol

---

C=CC1N[SiH2]1
1. C1=CN[SiH2]C1; activation energy 38.3 ± 0.3 kcal/mol  ([1,3] shift of a group)
2. C=C=C[SiH2]N; activation energy 50.1 ± 2.0 kcal/mol
3. C/C=C\[SiH]=N; activation energy 52.6 ± 2.1 kcal/mol